Loss of ethylene, calculated (gas phase, no zero-point energy; products apart, ions in contact; closed-shell steps only)

(barrier, reaction energy; kcal/mol)
- CCO/C(C)=C(/O)S → C=C.CC(=O)C(O)S: 45.7 ± 0.6, 3.9 ± 0.6
- Cc1ccc([CH+][C@H]2C[C@@H]2C)cc1 → C=C.C=C[CH+]c1ccc(C)cc1: 47.6 ± 0.5, 24.6 ± 0.5
- CCC/C=C/OCC → C=C.CCCCC=O: 50.8 ± 0.3, 10.6 ± 0.3
- NSCN(CO)CC[SiH3] → C=C.NSCN([SiH3])CO: 51.0 ± 0.6, 10.6 ± 0.6
- C=NC(Cl)=C=COCC → C=C.C=N/C(Cl)=C/C=O: 51.2 ± 0.7, -5.9 ± 0.6
- B/C(=C(\C)O)C(C)C=C → B/C(=C\C)C(C)=O.C=C: 51.7 ± 0.7, 21.2 ± 0.6
- CCP(CP)/C(F)=C(/C)Br → C=C.CC(Br)/C(F)=P/CP: 55.1 ± 0.7, 27.9 ± 0.7
- CCCC(C=N)CC → C=C.CCC/C=C/N: 56.7 ± 0.6, 27.7 ± 0.6
- C=CN(CC)/C(Cl)=N/C → C=C.C=C/N=C(\Cl)NC: 58.2 ± 0.6, 19.8 ± 0.6
- C#CC(Br)(CC)C(=C)C → C=C.C=C=C(Br)C(=C)C: 61.6 ± 0.7, 22.8 ± 0.7
- C=CN(CC)/C(Cl)=N/C → C/C=N\C(Cl)=N\C.C=C: 63.5 ± 0.6, 23.8 ± 0.6
- CCC/C=C/OCC → C=C.C=CCOCC: 66.1 ± 0.4, 31.7 ± 0.3